Loss of hydrogen chloride: 12 computed examples (gas phase, no zero-point energy; products apart; closed-shell steps only; from a machine-learned potential)

(barrier, reaction energy; kcal/mol)
CC1(Cl)CBC/C1=C(/O)Cl | CC1=C(C(=O)Cl)CBC1.Cl | 14.8 ± 0.7 | -2.5 ± 0.7
CN(SOCl)C(C)(C)Cl | C=[N+](S[O-])C(C)(C)Cl.Cl | 16.3 ± 2.1 | -10.9 ± 0.6
C=CCC(N)(O)Cl | C=CCC(=N)O.Cl | 22.2 ± 0.5 | 6.3 ± 0.5
C=C[C@@]1(C)N[C@](Cl)(C=C)C1=O | C=CC1=NC(C)(C=C)C1=O.Cl | 23.9 ± 0.8 | 10.1 ± 0.8
O[C@@]1(Cl)C[C@@H](S)C=N1 | Cl.OC1=NC=C(S)C1 | 29.0 ± 0.6 | 10.1 ± 0.6
S=C=C(Br)C1=NC(Cl)OCC1 | Cl.S=C=C(Br)C1=CCOC=N1 | 30.4 ± 0.8 | 13.1 ± 0.8
CN(SOCl)C(C)(C)Cl | C=C(C)N(C)SOCl.Cl | 34.2 ± 0.7 | 16.7 ± 0.6
F[C@@]1(Cl)CC[C@@H]2C[C@@H]21 | Cl.FC1=CC[C@@H]2C[C@H]12 | 50.2 ± 0.6 | 23.1 ± 0.6
CC[C@@](C)(Cl)[C@@H]1SC1=O | C/C=C(\C)C1SC1=O.Cl | 51.2 ± 0.6 | 17.4 ± 0.6
CCC[C@@H](CCl)O[C@H](C)N | C=C(CCC)OC(C)N.Cl | 58.6 ± 0.7 | 11.8 ± 0.7
S=C=C=C1CCC1Cl | Cl.S=C=C=C1C=CC1 | 61.0 ± 2.1 | 18.7 ± 0.6
C#CC(=C)C(N)CCl | C#CC(=C)C(=C)N.Cl | 61.9 ± 0.6 | 11.3 ± 0.6